Lowest calculated barriers found (gas phase, electronic energies; products apart; closed-shell steps only; from a machine-learned potential)

product, barrier, reaction energy (kJ/mol)

From [BH3-][NH+](/C=C\C#N)C(C)=O
CC(=O)[NH+]1[BH2-]C1C=C=N	287 ± 3	37 ± 3

---

From OC1=CC(Cl)=C=C1
C#C/C(Cl)=C\[C]O	130 ± 9	53 ± 9
O=C1C=C=C(Cl)C1	224 ± 9	-68 ± 9
OC1=C=CC(Cl)=C1	251 ± 9	-1 ± 9
O=C1C=CC(Cl)=C1	281 ± 9	-291 ± 9

---

From CCC1[SiH2]C1=O
CC/C=C1\O[SiH2]1	99 ± 9	-84 ± 2
C/C=C/C(=O)[SiH3]	138 ± 2	-91 ± 2
C/C=C\C(=O)[SiH3]	140 ± 2	-76 ± 2
C/C=C/C(O)=[SiH2]	195 ± 2	15 ± 2

---

From CNN(N)C(C)(P)CPO
C/N=N/C(C)(P)CPO.N	210 ± 3	-58 ± 3
CC(P)(CPO)N=N.CN	257 ± 3	-8 ± 3
CNN(N)C(C)(P)C=P.O	291 ± 3	138 ± 3
C=C(P)CPO.CNNN	301 ± 3	95 ± 3